Isomers by computed energy, kJ/mol (electronic energies, gas phase; best shapes found; from a machine-learned potential)

isomer,energy
C=CC(=O)/C(O)=[NH+]/[S-],0
C=CC(=O)/C(O)=N\S,19 ± 9
O=C=CCS/N=C\O,32 ± 9
C=CC(=O)C(O)N=S,119 ± 9
C=C/C(=C/O)OS#N,157 ± 9

isomer,energy
N=C(S)OC(O)C=O,0
OC1CONC(=S)O1,127 ± 2
O=CCONC(=O)S,129 ± 2
O=CCONC(O)=S,131 ± 2
OC1CON=C(S)O1,137 ± 2
OC(O)CON=C=S,182 ± 2

isomer,energy
CC(O)(P)C(=O)SCN,0
CC(P)(OCN)C(=O)S,31 ± 3
CC(P)(OCN)C(O)=S,50 ± 3
C[C@@]1(OCN)P[C@]1(O)S,104 ± 3

isomer,energy
FCCC1CSC1=S,0
C=C(CCF)C(=S)S,34 ± 2
FCCC1=C(S)SC1,52 ± 2
FCCC(=C=S)CS,73 ± 2

isomer,energy
C[C@@H]1C[C@H](S)CP1F,0
CC1=P(C)(F)SCC1,51 ± 2
CC(CC=S)P(C)F,69 ± 2

isomer,energy
NC1=NC(CO)CC1,0
CC/C(N)=N\CC=O,57 ± 2
CC/C(N)=N\C=C\O,77 ± 2
CCC(=N)N/C=C/O,88 ± 2
C/C=C(N)/N=C\CO,128 ± 2